Computed reactions, easiest found (gas phase, electronic energies; products apart; closed-shell steps only; machine-learned potential, ±0.6 kcal/mol)

{
  "reactant": "CC1=CC(C)(C)CN1C",
  "reactions_kcal_mol": [
    {
      "product": "C=C1[CH-]C(C)(C)C[NH+]1C",
      "barrier": 76.9,
      "reaction_energy": 55.4,
      "type": "[1,3] hydrogen shift"
    }
  ]
}

{
  "reactant": "C/C=C(/C)C=C=S",
  "reactions_kcal_mol": [
    {
      "product": "C=C/C(C)=C\\C=S",
      "barrier": 31.3,
      "reaction_energy": -3.6,
      "type": "[1,5] hydrogen shift"
    },
    {
      "product": "CC1=CC(=S)C1C",
      "barrier": 32.8,
      "reaction_energy": -0.6,
      "type": "ring closure (ring of 4)"
    },
    {
      "product": "C/C=C(/C)C#CS",
      "barrier": 54.8,
      "reaction_energy": 12.9
    },
    {
      "product": "C=CC1(C)C=C1S",
      "barrier": 55.9,
      "reaction_energy": 34.3
    }
  ]
}

{
  "reactant": "C[SiH2]/C(O)=C/CCCl",
  "reactions_kcal_mol": [
    {
      "product": "C=C/C=C(\\O)[SiH2]C.Cl",
      "barrier": 60.2,
      "reaction_energy": 15.9,
      "type": "loss of hydrogen chloride"
    },
    {
      "product": "C[SiH2]C1=CCCO1.Cl",
      "barrier": 61.6,
      "reaction_energy": 9.5,
      "type": "loss of hydrogen chloride"
    },
    {
      "product": "C[SiH2]C(=O)CCCCl",
      "barrier": 65.2,
      "reaction_energy": -4.9,
      "type": "[1,3] hydrogen shift"
    },
    {
      "product": "C[SiH2]C(=O)/C=C/CCl.[H][H]",
      "barrier": 65.2,
      "reaction_energy": 31.1,
      "type": "loss of hydrogen"
    },
    {
      "product": "C=CC(=O)[SiH2]C.CCl",
      "barrier": 65.5,
      "reaction_energy": 20.9,
      "type": "loss of chloromethane"
    }
  ]
}

{
  "reactant": "CC#CO/C(=C\\C)OCNO",
  "reactions_kcal_mol": [
    {
      "product": "C=NO.CC#COC(=O)CC",
      "barrier": 23.6,
      "reaction_energy": -19.5
    },
    {
      "product": "C=NO.CC#CO/C(O)=C\\C",
      "barrier": 45.0,
      "reaction_energy": 5.7
    },
    {
      "product": "CC#CO/C(=C\\C)OC=N.O",
      "barrier": 66.2,
      "reaction_energy": -29.5,
      "type": "loss of water"
    }
  ]
}